Calculated relative energies of isomers, kcal/mol (gas phase, electronic energies; best shapes found)

isomer,energy
CC(Br)NC(=O)S,0
CC(Br)NC(O)=S,2 ± 1
C[C@]1(Br)N[C@@]1(O)S,40 ± 1

---

isomer,energy
O=NOC1=NOCC1,0
O=[N+]([O-])C1=NOCC1,5 ± 1
C=C/C(N=O)=[N+](/[O-])O,36 ± 1

---

isomer,energy
CCB(CC)C(C)C=O,0
C=C(CO)B(CC)CC,11 ± 1
CCB(CC)C1(C)CO1,20 ± 1

---

isomer,energy
C=C/C(C)=C(/C)C=O,0
C=C1C(C)=C(C)C1O,15 ± 1
C=C=C(C)/C(C)=C/O,21 ± 1
CC1=C(C)C(O)=C1C,45 ± 1

---

isomer,energy
C=CN1CCSC1,0
C=CN(C=C)CS,12 ± 1
SC[N+]1=CCC[CH-]1,32 ± 1
C=C/[N+](=C/C)C[S-],35 ± 1
C=C/[N+](=C\C)C[S-],37 ± 1

---

isomer,energy
CCC(Cl)C(=O)CCCCl,0
CCC(Cl)/C(O)=C/CCCl,9 ± 1
CCC(Cl)/C(O)=C\CCCl,11 ± 1
CC/C(Cl)=C(\O)CCCCl,11 ± 1

---

isomer,energy
S=CC1(S)COC(=S)C1,0
S=C1C/C(=C/S)SCO1,1 ± 1
S/C=C1/C=C(S)OCS1,3 ± 1
O=CS/C(=C\S)CC=S,8 ± 1
S=C[C@]12C[C@@]1(S)OCS2,22 ± 1
S=C1C/C(=C/[S-])[SH+]CO1,38 ± 1
S=CC1=[S+]COC([S-])C1,41 ± 2

---

isomer,energy
CC(C)C(=O)OCCF,0
CC(C)C1(F)OCCO1,3 ± 1
CC(C)C(F)OCC=O,17 ± 1
CC(C)=C(F)OCCO,28 ± 1

---

isomer,energy
CCC(=N)C(C)Br,0
CC/C(N)=C(/C)Br,4 ± 1
CC[C@H]1N[C@]1(C)Br,16 ± 1

---

isomer,energy
C#CC1COB(S)SS1,0
C#CC1COB(SS)S1,0
C#CC(=C)SSB(O)S,1 ± 1
C#CC1COB(S)S1=S,22 ± 1